[1,4] hydrogen shift, calculated (electronic energies, gas phase; closed-shell steps only)

reaction energy, barrier in kcal/mol
C=C(ON)N(CN)OC | CO/[N+](CN)=C(\C)O[NH-] | +25.7 ± 0.6 | 43.5 ± 0.7
C=NCN=C=C1CN1 | C=N/C=N\[C]C1CN1 | -0.7 ± 0.6 | 46.1 ± 0.6
C=C(N)/C(N)=C(/F)C(=C)Cl | C=C(Cl)/C(F)=C(/[NH-])C(C)=[NH2+] | +24.4 ± 0.7 | 46.3 ± 0.7
C=C(N)/C(N)=C(/F)C(=C)Cl | C=C([NH-])C(=[NH2+])C(F)C(=C)Cl | +30.7 ± 2.1 | 51.9 ± 0.7
C=C=C1C=[O+][BH2-]C1(C)O | C=CC1=COBC1(C)O | -42.1 ± 0.7 | 52.4 ± 0.7
CC(C)C([SiH3])C#CNO | CC(C)C([SiH3])C=C=[NH+][O-] | +6.9 ± 0.7 | 54.6 ± 0.6